Lowest calculated barriers found (electronic energies, gas phase; relative to separate molecules; from a machine-learned potential)

Reactant: C=P.CS(=O)C1=CC(=O)NC1=O
Product: C[S+]1OPCC2C(=O)NC([O-])=C21
Barrier: 20.6 ± 0.8 kcal/mol
Reaction energy: -35.0 ± 0.8 kcal/mol

Reactant: C=P.CS(=O)C1=CC(=O)NC1=O
Product: CPOC1=NC(=O)C(S(C)=O)=C1
Barrier: 22.7 ± 0.8 kcal/mol
Reaction energy: -15.6 ± 0.8 kcal/mol

Reactant: C=P.CS(=O)C1=CC(=O)NC1=O
Product: CS(=O)C12C=C(NC1=O)OPC2
Barrier: 40.0 ± 0.8 kcal/mol
Reaction energy: +18.6 ± 0.8 kcal/mol

Reactant: C=P.CS(=O)C1=CC(=O)NC1=O
Product: CPN1C(=O)C=C(S(C)=O)C1=O
Barrier: 42.7 ± 0.8 kcal/mol
Reaction energy: -34.4 ± 0.8 kcal/mol

Reactant: C=P.CS(=O)C1=CC(=O)NC1=O
Product: C=POC1NC(=O)C=C1S(C)=O
Barrier: 46.2 ± 0.9 kcal/mol
Reaction energy: -13.8 ± 0.8 kcal/mol

Reactant: C=P.Nc1ccc(C2=CC(=O)NC2=O)cc1
Product: NC1=C[C@@H]2PC[C@@H]3C(=O)NC(=O)C3=C2C=C1
Barrier: 12.1 ± 1.1 kcal/mol
Reaction energy: -21.3 ± 1.1 kcal/mol

Reactant: C=P.Nc1ccc(C2=CC(=O)NC2=O)cc1
Product: Nc1ccc(C23C=C(NC2=O)OPC3)cc1
Barrier: 40.9 ± 1.2 kcal/mol
Reaction energy: +25.5 ± 1.1 kcal/mol

Reactant: C=P.Nc1ccc(C2=CC(=O)NC2=O)cc1
Product: Nc1ccc(C2=CC(=O)N(CP)C2=O)cc1
Barrier: 50.5 ± 2.5 kcal/mol
Reaction energy: -22.2 ± 1.1 kcal/mol

Reactant: C=P.O=C1C=C(C(F)F)C(=O)N1
Product: C=PC1(C(F)F)CC(=O)NC1=O
Barrier: 22.5 ± 0.8 kcal/mol
Reaction energy: -32.0 ± 0.8 kcal/mol

Reactant: C=P.O=C1C=C(C(F)F)C(=O)N1
Product: CPOC1=NC(=O)C(C(F)F)=C1
Barrier: 22.9 ± 0.8 kcal/mol
Reaction energy: -15.3 ± 0.8 kcal/mol

Reactant: C=P.O=C1C=C(C(F)F)C(=O)N1
Product: CPOC1=NC(=O)C=C1C(F)F
Barrier: 23.7 ± 0.8 kcal/mol
Reaction energy: -14.4 ± 0.8 kcal/mol

Reactant: C=P.O=C1C=C(C(F)F)C(=O)N1
Product: O=C1NC2=CC1(C(F)F)CPO2
Barrier: 40.0 ± 0.8 kcal/mol
Reaction energy: +18.6 ± 0.8 kcal/mol

Reactant: C=P.O=C1C=C(C(F)F)C(=O)N1
Product: O=C1NC2=CC1(C(F)F)PCO2
Barrier: 41.4 ± 0.8 kcal/mol
Reaction energy: +31.8 ± 0.8 kcal/mol

Reactant: C=P.O=C1C=C(CO)C(=O)N1
Product: CPC1C(=O)NC(=O)/C1=C/O
Barrier: 15.9 ± 0.8 kcal/mol
Reaction energy: -40.1 ± 0.8 kcal/mol

Reactant: C=P.O=C1C=C(CO)C(=O)N1
Product: O=C1NC(=O)C(CP)/C1=C\O
Barrier: 19.6 ± 0.8 kcal/mol
Reaction energy: -33.1 ± 0.8 kcal/mol

Reactant: C=P.O=C1C=C(CO)C(=O)N1
Product: CPOC1=NC(=O)C(CO)=C1
Barrier: 23.4 ± 0.8 kcal/mol
Reaction energy: -14.1 ± 0.8 kcal/mol

Reactant: C=P.O=C1C=C(CO)C(=O)N1
Product: O=C1C=C(CO)C(OCP)=N1
Barrier: 38.1 ± 0.8 kcal/mol
Reaction energy: +6.8 ± 0.8 kcal/mol

Reactant: C=P.O=C1C=C(CO)C(=O)N1
Product: O=C1NC2=CC1(CO)CPO2
Barrier: 41.1 ± 0.8 kcal/mol
Reaction energy: +21.0 ± 0.8 kcal/mol